Calculated reaction path (gas phase, no zero-point energy; ±0.5 kcal/mol)

CC(=O)Nc1ccco1 → C/C(O)=N\c1ccco1 ([1,3] hydrogen shift)

Start (Å)
C -0.2 -1.9 -1.6
C 0.5 -1.6 -0.4
C 0.6 -0.3 -0.3
O 0.1 0.3 -1.4
C -0.5 -0.7 -2.2
N 1.2 0.5 0.6
C 0.6 1.3 1.5
C -0.9 1.2 1.5
O 1.2 2.1 2.2
H -0.6 -2.8 -2.0
H 0.8 -2.4 0.3
H -0.9 -0.4 -3.1
H 2.2 0.7 0.6
H -1.3 1.7 2.4
H -1.2 0.1 1.5
H -1.3 1.7 0.7

Saddle point (Å), 42.0 kcal/mol above the start
C -0.5 -1.4 -2.1
C -0.1 -1.3 -0.7
C 0.4 0.0 -0.7
O 0.3 0.6 -1.9
C -0.3 -0.3 -2.7
N 1.0 0.8 0.3
C 0.6 0.9 1.6
C -0.6 0.4 2.2
O 1.5 1.6 2.2
H -1.0 -2.3 -2.5
H -0.1 -2.0 0.1
H -0.4 0.0 -3.7
H 2.0 1.5 0.9
H -1.1 1.3 2.8
H -0.4 -0.3 3.0
H -1.3 0.0 1.5

Product (Å), +8.5 kcal/mol from the start
C -0.7 -1.5 -2.0
C -0.2 -1.2 -0.7
C 0.4 0.0 -0.7
O 0.3 0.5 -2.0
C -0.4 -0.4 -2.7
N 1.1 0.8 0.2
C 0.7 0.9 1.4
C -0.5 0.4 2.1
O 1.5 1.7 2.2
H -1.2 -2.4 -2.3
H -0.2 -1.9 0.2
H -0.5 -0.1 -3.8
H 2.2 2.0 1.7
H -0.8 1.1 2.8
H -0.2 -0.6 2.6
H -1.3 0.2 1.3

Bond lengths, start to saddle to product (Å; atoms in order): N6–H13 1.01, 1.32, 2.22; O9–H13 2.42, 1.33, 0.97


CCC=C=C=S → C/C=C/C#CS ([1,5] hydrogen shift)

Start (Å)
C 1.6 0.3 0.8
C 0.8 0.2 -0.4
C -0.7 0.5 -0.2
C -1.7 -0.4 -0.3
C -2.7 -1.2 -0.5
S -3.9 -2.2 -0.7
H 1.3 -0.3 1.6
H 2.7 0.1 0.6
H 1.5 1.3 1.2
H 0.9 -0.9 -0.8
H 1.1 0.8 -1.2
H -0.9 1.4 0.2

Saddle point (Å), 55.7 kcal/mol above the start
C 1.7 0.1 0.1
C 0.2 0.2 -0.2
C -0.7 0.7 0.7
C -2.0 0.5 0.3
C -2.5 -0.5 -0.3
S -1.9 -1.8 -1.0
H 1.8 -0.1 1.2
H 2.1 -0.7 -0.4
H 2.2 1.0 -0.1
H -0.5 -1.1 -0.5
H 0.0 0.4 -1.3
H -0.4 0.9 1.7

Product (Å), +1.3 kcal/mol from the start
C 1.7 1.6 0.5
C 0.8 0.7 -0.1
C -0.2 0.1 0.6
C -1.2 -0.8 -0.0
C -1.9 -1.6 -0.5
S -3.2 -2.6 -1.2
H 1.5 1.7 1.6
H 2.7 1.2 0.4
H 1.7 2.6 0.0
H -2.4 -3.6 -1.5
H 0.9 0.4 -1.2
H -0.4 0.3 1.6

Bond lengths, start to saddle to product (Å; atoms in order): C2–H10 1.09, 1.50, 5.49; S6–H10 4.91, 1.69, 1.34